Easiest reactions found, calculated (gas phase, no zero-point energy; reactants and products apart; closed-shell steps only; ±0.03 eV)

reaction, barrier, reaction energy (eV)
C1=CC12CO2.CC(=O)/N=C/N>>CC(=O)N(C=N)[C@H]1C[C@@]12CO2,0.83,-1.69
C1=CC12CO2.CC(=O)/N=C/N>>C/C(O)=N/[C@H](N)C1=C[C@]12CO2,1.49,-0.35
C1=CC12CO2.CC(=O)/N=C/N>>C/C(=N/CN)OC1=CC12CO2,2.26,0.40
C=C=C(S)C(=O)O>>C=CC(=S)C(=O)O,1.72,-0.57
C=C=C(S)C(=O)O>>C=C=C1SC1(O)O,1.73,1.49
C=C=C(S)C(=O)O>>C#CC(S)=C(O)O,2.33,0.92
C=C=C(S)C(=O)O>>C=C1C(=S)C1(O)O,2.36,1.92
C=C=C(S)C(=O)O>>Oc1occc1S,2.87,-0.32
C=C=C(S)C(=O)O>>C#CC(S)=C=O.O,3.00,1.68
FC(F)c1ccc(C2CCC2)s1>>FC(F)/C(S)=C/C=C=C1CCC1,4.08,2.03
FC(F)c1ccc(C2CCC2)s1>>FC(F)C(=S)C=C=CC1CCC1,4.51,2.03
FC(F)c1ccc(C2CCC2)s1>>FC(F)C=C=CC(=S)C1CCC1,4.68,1.86
OCC=C=N/C(Br)=C/OCO>>C=O.O=CC(Br)N=C=CCO,1.73,0.49
OCC=C=N/C(Br)=C/OCO>>C#CN/C(Br)=C/OCO.C=O,2.15,1.72
OCC=C=N/C(Br)=C/OCO>>C=O.O/C=C(\Br)N=C=CCO,2.26,0.49
OCC=C=N/C(Br)=C/OCO>>C=C=N/C(Br)=C/OCO.C=O,2.96,0.88
OCC=C=N/C(Br)=C/OCO>>C=C=C=N/C(Br)=C/OCO.O,3.02,1.06
OCC=C=N/C(Br)=C/OCO>>OCO/C=C(\Br)NC1=CCO1,3.43,0.27